Lowest calculated barriers found (electronic energies, gas phase; relative to separate molecules; from a machine-learned potential, ±0.8 kcal/mol)

**CC(F)C(N)=O.NC1=C(Cl)OC1**
  C[C@H](F)[C@@](N)(O)[C@]1(Cl)OCC1=N   Ea = 32.9 kcal/mol   energy change -10.7 kcal/mol  (addition)
  C[C@H](F)[C@](N)(O)[C@@]1(Cl)OCC1=N   Ea = 36.8 kcal/mol   energy change -10.8 kcal/mol  (addition)
  C/C(F)=C(\N)O[C@]1(N)CO[C@H]1Cl   Ea = 47.3 kcal/mol   energy change 4.2 kcal/mol  (addition)